Isomers, calculated energies in kcal/mol (electronic energies, gas phase; best shapes found; from a machine-learned potential)

C=NO/C(C)=N\CSC=C=S < C=NOC(C)(N=C)C(S)=C=S ≈ C=NOC(C)(N=C)C(=S)C=S < C=N/C(C)=C(\C=S)SCN=O < C/C(=N/CCN=O)C(=S)C=S ≈ C=NC1(C)ON(C)SC1=C=S < C/C(=N\CCN=O)C(=S)C=S
0, 3 ± 1, 3 ± 1, 4 ± 1, 6 ± 1, 6 ± 1, 7 ± 1

---

C[C@H]1C[C@H](C)[Si@@](C)(F)O1 < C=CO[Si](C)(F)C(C)C < CC(C)[Si](C)(F)CC=O
0, 17 ± 1, 33 ± 1

---

O=C=C=C1C=C/C1=N/S < O=C=C=C1CC=C1N=S < [O-]C1=C=C2CC=C2N=[S+]1
0, 15 ± 2, 19 ± 2

---

C/N=C(\N)C(C)(N)S < CC(N)/C(N)=[N+](/C)[S-] < C/C(N)=C(/N)N(C)S < C/C(N)=C(/[NH-])[NH+](C)S
0, 12 ± 1, 22 ± 1, 73 ± 1

---

F/C(Cl)=C1/[N-]SN=[S+]1 < F/C(Cl)=C(\[S-])N=[N+]=S < F/C(Cl)=C1\SN2SN12
0, 41 ± 2, 56 ± 1

---

COP(=O)(OC)C(C)CCC#N < COP(=O)(OC)C1(C)CCC1=N < COP(=O)(OC)C1(C)CC[C]N1 < COP(O)(OC)=C(C)CCC#N < COP1(O)(OC)CC1CCC#N
0, 21 ± 1, 40 ± 1, 46 ± 1, 61 ± 1